Calculated relative energies of isomers, kJ/mol (gas phase, no zero-point energy; best shapes found)

C=NCOC/C(C)=N\S  0
CC1(N=S)CNCOC1  13 ± 9
CC1(N[S-])C=[NH+]COC1  43 ± 9

C1C[C@@H]([C@@H]2CCO2)CN1  0
C=NC[C@@H](C)[C@@H]1CCO1  44 ± 3
C=NCCCC1CCO1  51 ± 3

CC(=O)N([SiH3])C(C)C=N  0
CC(=O)C(C)(C=N)N[SiH3]  35 ± 3
C=C(C=N)C(C)(O)N[SiH3]  67 ± 3
C[C@@]1(O)N([SiH3])[C@@]1(C)C=N  115 ± 3
C[C@H](C=N)[C@](C)(O)N=[SiH2]  141 ± 3

CCN1CCC(O)(CN)C1  0
CCN(CC)CC(=O)CN  39 ± 3
CCN(CC)C/C(O)=C/N  51 ± 3